Calculated start, saddle point and product (electronic energies, gas phase; from a machine-learned potential, ±0.7 kcal/mol)

OC1CN=CC(=C=S)S1 → O=CCN/C=C(\[S-])C#[S+]

Reactant (Å):
O -0.57 -1.99 0.27
C 0.48 -1.17 0.68
C 1.31 -0.66 -0.49
N 0.62 0.26 -1.40
C -0.29 1.03 -0.97
C -0.79 1.15 0.41
C -1.79 1.98 0.67
S -2.93 2.98 0.96
S -0.05 0.23 1.72
H -1.07 -1.53 -0.41
H 1.11 -1.76 1.34
H 1.62 -1.52 -1.08
H 2.21 -0.17 -0.12
H -0.78 1.68 -1.69

Transition state (Å), 46.3 kcal/mol above it:
O -0.48 -2.14 -0.02
C 0.43 -1.48 0.61
C 1.22 -0.62 -0.36
N 0.15 -0.24 -1.29
C -0.62 0.76 -0.89
C -0.69 1.21 0.46
C -1.35 2.34 0.72
S -2.11 3.63 1.08
S -0.28 0.15 1.82
H -0.41 -1.23 -1.23
H 0.95 -1.97 1.44
H 1.92 -1.24 -0.92
H 1.73 0.23 0.07
H -1.36 1.12 -1.60

Product (Å), at 17.4 kcal/mol:
O -0.79 -2.02 0.25
C 0.33 -1.71 0.55
C 1.21 -0.85 -0.35
N 0.41 -0.04 -1.25
C -0.54 0.79 -0.83
C -0.69 1.26 0.46
C -1.73 2.06 0.81
S -2.90 2.96 1.24
S 0.20 1.08 1.96
H 0.32 -0.38 -2.19
H 0.81 -2.06 1.48
H 1.85 -1.50 -0.95
H 1.84 -0.22 0.28
H -1.24 1.13 -1.59

Changing bonds at start, saddle and product (Å; atoms numbered as listed): O1–H10 0.96, 1.51, 3.14; C2–S9 1.82, 2.15, 3.13; N4–H10 2.66, 1.14, 1.00